Calculated reactions, lowest barriers found (gas phase, electronic energies; products apart; closed-shell steps only; machine-learned potential, ±3 kJ/mol)

{
  "reactant": "CC[C@H](OC)[C@H](O)NN",
  "reactions_kj_mol": [
    {
      "product": "CCC(/C=N/N)OC.O",
      "barrier": 229,
      "reaction_energy": 21,
      "type": "loss of water"
    },
    {
      "product": "C/C=C/C(O)NN.CO",
      "barrier": 305,
      "reaction_energy": 73,
      "type": "loss of methanol"
    },
    {
      "product": "CC/C=C(\\O)NN.CO",
      "barrier": 311,
      "reaction_energy": 53,
      "type": "loss of methanol"
    }
  ]
}